Loss of water, calculated (gas phase, no zero-point energy; products apart; closed-shell steps only; from a machine-learned potential, ±3 kJ/mol)

(barrier, reaction energy; kJ/mol)
CC(N)C(O)(O)F>>C/C(N)=C(\O)F.O  364  132
CC1=C(CO)O[C@@H](O)[C@@H]1C>>Cc1coc(CO)c1C.O  269  10
O[C@@H]1NN[C@H](F)O1>>FC1NN=CO1.O  231  23
C=N[C@@H](/N=N/C)[C@@H](CO)OC>>C=NC(/N=N/C)C(=C)OC.O  325  37
CN(O)[C@@]12CCC[C@]1(O)CO2>>C=N[C@@]12CCC[C@]1(O)CO2.O  262  -94
OCC[BH-]1C[SH+]1>>C=C[BH-]1C[SH+]1.O  231  43
C=C(CCl)CC(O)SC>>C=C(/C=C/SC)CCl.O  289  46
CB(C)O[C@@H](C)[C@@H](C)O>>C/C=C(/C)OB(C)C.O  317  51
CCCC(O)/C=C(/C)OC>>CC/C=C\C=C(\C)OC.O  305  39
CC1(O)SCC=C1N>>Cc1sccc1N.O  265  -4
C[C@@H](CO)[C@](C)(O)F>>C=C(C)C(C)(O)F.O  307  57
COCC(=O)[SiH2]C(C)(C)O>>COCC(=O)[SiH]=C(C)C.O  293  130
CB(C)O[C@@H](C)[C@@H](C)O>>C=CC(C)OB(C)C.O  305  72
COC1(O)PC(C)=C1Cl>>COC1=PC(C)=C1Cl.O  242  124
CC(=O)[C@@]1(O)C[C@@H]2C[C@@]21F>>CC(=O)C1=C[C@@H]2C[C@]12F.O  386  135